Calculated relative energies of isomers, eV (electronic energies, gas phase; best shapes found)

| isomer | energy |
|---|---|
| OCCCC(Cl)=C1C=C[N-]C=C1 | 0.00 |
| [O-]CCCC(Cl)c1ccncc1 | 0.19 ± 0.04 |
| OC[CH-]CC(Cl)c1ccncc1 | 1.39 ± 0.04 |

---

| isomer | energy |
|---|---|
| C=CN(C=S)CC | 0.00 |
| C=C(C=S)NCC | 0.27 ± 0.02 |
| CC/N=C(\C)C=S | 0.30 ± 0.02 |
| C=C(CS)/N=C\C | 0.42 ± 0.02 |
| CC/N=C(/C)C=S | 0.44 ± 0.02 |
| CC/N=C1\CC1S | 1.36 ± 0.02 |
| C=C1C(S)N1CC | 1.58 ± 0.02 |

---

| isomer | energy |
|---|---|
| CC[C@@]1(N)CC(=N)[C@@H](C)O1 | 0.00 |
| CCC1(N)CC(N)=C(C)O1 | 0.08 ± 0.03 |
| C=C1N[C@@](N)(CC)O[C@H]1C | 0.17 ± 0.03 |
| C=C(N)C(C)OC(=N)CC | 0.43 ± 0.03 |

---

| isomer | energy |
|---|---|
| CCC(NC)C(=O)F | 0.00 |
| CCC(F)/C(O)=N/C | 0.37 ± 0.02 |
| C/C=C/C(O)(F)NC | 0.53 ± 0.02 |
| CC[C@@H]1N(C)[C@]1(O)F | 1.27 ± 0.02 |
| CC[CH-]/[N+](C)=C(\O)F | 2.78 ± 0.02 |

---

| isomer | energy |
|---|---|
| NN[C@@H]1C(=O)[C@H]2CC[C@@H]1O2 | 0.00 |
| N/N=C/[C@@H]1CC[C@H](C=O)O1 | 0.26 ± 0.03 |
| NNC1=C(O)[C@H]2CC[C@@H]1O2 | 0.54 ± 0.03 |

---

| isomer | energy |
|---|---|
| CC1=C(O)C(=S)NC1 | 0.00 |
| CC1CNC(=S)C1=O | 0.23 ± 0.02 |
| CC1CN=C(S)C1=O | 0.42 ± 0.02 |
| C=CCNC(=S)C=O | 1.05 ± 0.02 |
| CC(=C=O)CNC=S | 1.19 ± 0.02 |
| CC(C=N)C(=O)C=S | 1.49 ± 0.02 |

---

| isomer | energy |
|---|---|
| COC1(OC)CCC(=O)C1 | 0.00 |
| CO[C@@]12CC[C@@](O)(CO1)C2 | 0.09 ± 0.02 |
| COC1(OC)C=C(O)CC1 | 0.51 ± 0.02 |
| COC1(OC)CC=C(O)C1 | 0.54 ± 0.02 |
| CCC(=O)C=C(OC)OC | 0.59 ± 0.02 |
| COC(C)(CC=C=O)OC | 0.98 ± 0.02 |
| CCC(C=C=O)(OC)OC | 1.07 ± 0.02 |

---

| isomer | energy |
|---|---|
| C[C@@H]1C[C@@H]1SC(=O)Cl | 0.00 |
| C[C@@H]1C[C@@H]1C(=O)SCl | 0.20 ± 0.02 |
| C/C=C\COC(=S)Cl | 0.56 ± 0.02 |

---

| isomer | energy |
|---|---|
| C/C=C1\CSOC1(C)C | 0.00 |
| C/C=C(\C=S)C(C)CO | 0.05 ± 0.03 |
| C/C=C1\CSOCC1C | 0.10 ± 0.03 |
| C=C(C)/C(=C/C)CSO | 0.42 ± 0.03 |
| C=CC(=C)C(C)COS | 1.02 ± 0.03 |

---

| isomer | energy |
|---|---|
| CSC1CNCP1C | 0.00 |
| C=C(SC)P(C)CN | 0.38 ± 0.02 |
| CSC1(C)NCP1C | 0.55 ± 0.02 |
| C=C(SC)P(=C)(C)N | 0.86 ± 0.02 |